Isomers by computed energy, eV (gas phase, no zero-point energy; best shapes found; machine-learned potential)

S[SiH]1CCCO1 < SC1CCO[SiH2]1 < OC/C=C/[SiH2]S < S[SiH2]C1CCO1 < OCC/C=[SiH]/S
0.00, 1.26 ± 0.02, 2.11 ± 0.02, 2.70 ± 0.02, 2.96 ± 0.02

C[C@H](F)[C@H](/N=C/N)C(N)=O < C[C@H](F)[C@H](NC=N)C(N)=O < C[C@H](F)[C@H](/N=C/N)C(=N)O < CC(F)C(/N=C/N)=C(/N)O
0.00, 0.03 ± 0.03, 0.72 ± 0.03, 0.99 ± 0.03

CS/C=C/C(=O)OCCl < CSC1C=C(OCCl)O1 < CSC=C=C(O)OCCl
0.00, 1.90 ± 0.03, 1.94 ± 0.03

C=C1C=CC=C1OC < COC1=C(C)C=C=C1 < COC1=CC=C=C1C
0.00, 2.73 ± 0.09, 2.86 ± 0.09